Ring closure (ring of 5): 5 computed examples (gas phase, electronic energies; machine-learned potential)

(reaction energy, barrier; kcal/mol)
O=N/C(COC[SiH3])=N\N=S>>[O-][n+]1snnc1COC[SiH3]  -41 ± 2  7 ± 2
C=C(N=O)C(C)CN>>CC1C[NH2+]C/C1=N\[O-]  24 ± 1  29 ± 1
BrC#C[N-]C1=NC[N+]#C1>>BrC1=C=NC2=C=NCN12  -16 ± 2  30 ± 2
C=CC/C([O-])=C/C(C)=O>>CC(=O)C1C[CH-]CC1=O  38 ± 1  46 ± 1
C=C/C(=C/C)OC#CC>>C=CC1=[O+][C-]=C(C)C1C  16 ± 1  50 ± 1